Lowest calculated barriers found (electronic energies, gas phase; products apart; closed-shell steps only; machine-learned potential)

**FC#C/N=C1\CS1**
* FC1=C=NC(=S)C1, activation energy 33.8 ± 0.5 kcal/mol, ΔE = +1.5 ± 2.1 kcal/mol  ([1,5] shift of a group)
* FC#CN=C=CS, activation energy 54.4 ± 0.5 kcal/mol, ΔE = +7.4 ± 0.5 kcal/mol
* FC=C=NC1=CS1, activation energy 58.7 ± 0.5 kcal/mol, ΔE = +8.0 ± 0.5 kcal/mol  ([1,5] hydrogen shift)


**CN[C@H](F)[C@H](C)C=N**
* C/N=C/C(C)C=N.F, activation energy 36.7 ± 0.6 kcal/mol, ΔE = +14.0 ± 0.6 kcal/mol  (loss of hydrogen fluoride)
* CN/C=C(\C)C=N.F, activation energy 40.7 ± 0.6 kcal/mol, ΔE = +10.1 ± 0.6 kcal/mol  (loss of hydrogen fluoride)
* C/C=C/N.C/N=C/F, activation energy 52.2 ± 0.6 kcal/mol, ΔE = +22.7 ± 0.6 kcal/mol
* C/C=C\N.C/N=C/F, activation energy 57.1 ± 0.6 kcal/mol, ΔE = +22.4 ± 0.6 kcal/mol
* C[C@@H]1[C@H](N)N(C)[C@@H]1F, activation energy 66.2 ± 0.6 kcal/mol, ΔE = +6.0 ± 0.6 kcal/mol
* CNC(F)/C(C)=C\N, activation energy 97.2 ± 0.6 kcal/mol, ΔE = +0.7 ± 0.6 kcal/mol  ([1,3] hydrogen shift)
* C/N=C\F.CCC=N, activation energy 102.5 ± 0.6 kcal/mol, ΔE = +19.7 ± 0.6 kcal/mol
* C#N.CCC(F)NC, activation energy 106.1 ± 0.6 kcal/mol, ΔE = +8.7 ± 0.6 kcal/mol  (loss of hydrogen cyanide)


**CC1CCC(=C=S)C(=O)C1**
* C=C(C)CCC(=C=O)C=S, activation energy 79.4 ± 0.7 kcal/mol, ΔE = +18.3 ± 0.7 kcal/mol
* O=C1C[C@H]2CC[C@]1(C=S)C2, activation energy 86.2 ± 2.1 kcal/mol, ΔE = -7.1 ± 0.7 kcal/mol


**CCC1(C=O)[SiH2]CN1S**
* CCC12[SiH2]C[N+]1([S-])C2O, activation energy 28.6 ± 0.6 kcal/mol, ΔE = +18.6 ± 0.6 kcal/mol
* CCC(=C=O)N(S)C[SiH3], activation energy 44.9 ± 0.6 kcal/mol, ΔE = +13.2 ± 0.6 kcal/mol
* CCC([SiH3])(C=O)N1CS1, activation energy 81.5 ± 0.6 kcal/mol, ΔE = +10.6 ± 0.7 kcal/mol